Lowest calculated barriers found (gas phase, no zero-point energy; reactants and products apart)

Reactant: CSC(N)C(=O)C#CF
Product: CSC1[NH2+]C(F)=C=C1[O-]
Barrier: 18.5 ± 0.6 kcal/mol
Reaction energy: 12.7 ± 0.6 kcal/mol

Reactant: CSC(N)C(=O)C#CF
Product: C=S.N/C=C(\O)C#CF
Barrier: 41.0 ± 0.6 kcal/mol
Reaction energy: 31.4 ± 0.6 kcal/mol

Reactant: CSC(N)C(=O)C#CF
Product: CSC=N.O=C=C=CF
Barrier: 45.2 ± 0.6 kcal/mol
Reaction energy: -1.4 ± 0.6 kcal/mol

Reactant: CSC(N)C(=O)C#CF
Product: C=S.[NH2+]=CC([O-])=C=CF
Barrier: 49.1 ± 2.1 kcal/mol
Reaction energy: 31.3 ± 0.7 kcal/mol

Reactant: CSC(N)C(=O)C#CF
Product: CSC(=[NH2+])C([O-])=C=CF
Barrier: 50.9 ± 0.6 kcal/mol
Reaction energy: -2.1 ± 0.7 kcal/mol

Reactant: CSC(N)C(=O)C#CF
Product: CSC(N)C#CC(=O)F
Barrier: 61.2 ± 0.7 kcal/mol
Reaction energy: -27.4 ± 0.6 kcal/mol

---

Reactant: C=CC(=C)C.O=C1C=C(C(=O)O)C(=O)N1
Product: CC1=CC[C@@H]2C(=O)NC(=O)[C@]2(C(=O)O)C1
Barrier: 10.6 ± 1.1 kcal/mol
Reaction energy: -46.5 ± 1.1 kcal/mol

Reactant: C=CC(=C)C.O=C1C=C(C(=O)O)C(=O)N1
Product: C=C(C)[C@@H]1C[C@H]2C(=O)NC(=C2C(=O)O)O1
Barrier: 52.8 ± 1.1 kcal/mol
Reaction energy: 47.4 ± 1.1 kcal/mol

Reactant: C=CC(=C)C.O=C1C=C(C(=O)O)C(=O)N1
Product: C=C(C)CCN1C(=O)C=C(C(=O)O)C1=O
Barrier: 65.1 ± 1.1 kcal/mol
Reaction energy: -19.1 ± 1.1 kcal/mol

---

Reactant: F.O=C1C=CC(=O)N1
Product: O=C1C=CC(O)(F)N1
Barrier: 33.4 ± 0.6 kcal/mol
Reaction energy: 2.8 ± 0.6 kcal/mol

Reactant: F.O=C1C=CC(=O)N1
Product: O=C1CC(F)C(=O)N1
Barrier: 52.3 ± 0.6 kcal/mol
Reaction energy: -9.6 ± 0.6 kcal/mol

Reactant: F.O=C1C=CC(=O)N1
Product: C=CC(=O)NC(=O)F
Barrier: 74.4 ± 0.6 kcal/mol
Reaction energy: 3.3 ± 0.6 kcal/mol

---

Reactant: C#CCCN=C=N.S
Product: C=C(S)CCN=C=N
Barrier: 49.1 ± 0.6 kcal/mol
Reaction energy: -33.4 ± 0.6 kcal/mol

---

Reactant: CN/C([SiH3])=C\C#CSC
Product: C/N=C(\[SiH3])C=C=CSC
Barrier: 39.8 ± 0.7 kcal/mol
Reaction energy: 5.3 ± 0.6 kcal/mol

---

Reactant: CSC1=C(C(O)F)C1
Product: CSC1=C(C=O)C1.F
Barrier: 41.2 ± 0.6 kcal/mol
Reaction energy: 6.8 ± 0.6 kcal/mol

Reactant: CSC1=C(C(O)F)C1
Product: CS/C(C)=C1/OC1F
Barrier: 57.8 ± 0.6 kcal/mol
Reaction energy: -5.7 ± 0.6 kcal/mol

Reactant: CSC1=C(C(O)F)C1
Product: CSC1=CC/1=C/O.F
Barrier: 60.7 ± 0.6 kcal/mol
Reaction energy: 25.8 ± 0.6 kcal/mol

Reactant: CSC1=C(C(O)F)C1
Product: CSC(=C=CO)CF
Barrier: 66.4 ± 0.6 kcal/mol
Reaction energy: -7.9 ± 0.6 kcal/mol

Reactant: CSC1=C(C(O)F)C1
Product: CSC1=CC/1=C/F.O
Barrier: 82.6 ± 0.6 kcal/mol
Reaction energy: 26.2 ± 0.6 kcal/mol

---

Reactant: O=C1C=C(c2ccco2)C(=O)N1.O=[O+][O-]
Product: O=C1NC(=O)[C@@]2(c3ccco3)OOO[C@@H]12
Barrier: 4.9 ± 1.1 kcal/mol
Reaction energy: -44.4 ± 1.1 kcal/mol

---

Reactant: CCO.CP(C)CN=C=N
Product: CCO/C(N)=N\CP(C)C
Barrier: 37.8 ± 0.7 kcal/mol
Reaction energy: -21.1 ± 0.7 kcal/mol